Calculated reaction energies (gas phase, no zero-point energy; ±0.4 kcal/mol)

CC1=C[C@@H]2C[C@@H]2[C@H](C)O1
  C/C=C\C/C=C\C(C)=O   reaction energy -0.2 kcal/mol
  C[C@H]1C=CC=C[C@H](C)O1   reaction energy 1.9 kcal/mol
  CC1=CCC=CC(C)O1   reaction energy 1.8 kcal/mol
  C=C1CC=C(C)OC1C   reaction energy -5.7 kcal/mol
  C=C1C=C[C@H](C)[C@H](C)O1   reaction energy -7.1 kcal/mol